Calculated reactions, lowest barriers found (gas phase, electronic energies; ±2 kJ/mol)

From S=NN1CC=CCC1
1. S[N-][N+]1=CC=CCC1; barrier 119 kJ/mol   ΔE = 58 kJ/mol  ([1,4] hydrogen shift)
2. C=CC1CCN=NS1; barrier 193 kJ/mol   ΔE = 7 kJ/mol  ([3,3] sigmatropic shift)
3. C1=CN2CCC1SN2; barrier 253 kJ/mol   ΔE = 25 kJ/mol